Calculated relative energies of isomers, kcal/mol (gas phase, electronic energies; best shapes found; machine-learned potential, ±0.5 kcal/mol)

| isomer | energy |
|---|---|
| C=C(CC)COCCl | 0.0 |
| CCC1(CCl)COC1 | 2.1 |
| CC/C(=C/Cl)COC | 3.2 |

| isomer | energy |
|---|---|
| CC(=S)/C=C\C=O | 0.0 |
| CC1=C/C(=C\O)S1 | 8.4 |
| CC(=S)C=C=CO | 21.2 |
| CC1(S)C=C1C=O | 34.9 |